[R]C1C=C(N(C)C)C1 (ring opening): computed barriers against R (gas phase, electronic energies; lowest routes found; ±0.02 eV)

R = ethyl: CCC1C=C(N(C)C)C1 → C=C(/C=C/CC)N(C)C

barrier, eV
CN(C)C1=CC(Cl)C1 → C=C(/C=C/Cl)N(C)C: 1.46
CN(C)C1=CC(Br)C1 → C=C(/C=C/Br)N(C)C: 1.49
CN(C)C1=CCC1 → C=CC(=C)N(C)C: 1.58
CCC1C=C(N(C)C)C1 → C=C(/C=C/CC)N(C)C: 1.59
CN(C)C1=CC(CCl)C1 → C=C(/C=C/CCl)N(C)C: 1.61